Calculated reactions, lowest barriers found (gas phase, electronic energies; reactants and products apart; machine-learned potential)

reactant: CC1(F)CSS1.[SiH3]C1=C2CN12
product: CC1(F)CS[S+]1C1=C([SiH3])[N-]C1
barrier: -24 ± 3 kJ/mol
reaction energy: -214 ± 3 kJ/mol

reactant: CC1(F)CSS1.[SiH3]C1=C2CN12
product: CC1(F)C[S+](C2=C([SiH3])[N-]C2)S1
barrier: 37 ± 9 kJ/mol
reaction energy: -223 ± 3 kJ/mol

---

reactant: CSC(N)(C[SiH2]O)C(C)=O
product: CS[C@]1(N)C[Si@H](O)O[C@H]1C
barrier: 172 ± 3 kJ/mol
reaction energy: -155 ± 3 kJ/mol

reactant: CSC(N)(C[SiH2]O)C(C)=O
product: CS[C@]1(N)C[Si@H](O)O[C@@H]1C
barrier: 178 ± 3 kJ/mol
reaction energy: -158 ± 3 kJ/mol

reactant: CSC(N)(C[SiH2]O)C(C)=O
product: CC(=O)C(=N)C[SiH2]O.CS
barrier: 233 ± 9 kJ/mol
reaction energy: 61 ± 3 kJ/mol

reactant: CSC(N)(C[SiH2]O)C(C)=O
product: C[NH2+]C([S-])(C[SiH2]O)C(C)=O
barrier: 303 ± 3 kJ/mol
reaction energy: 41 ± 3 kJ/mol

reactant: CSC(N)(C[SiH2]O)C(C)=O
product: C.CSC(=N)C[SiH2]O.[C-]#[O+]
barrier: 351 ± 3 kJ/mol
reaction energy: 62 ± 3 kJ/mol

reactant: CSC(N)(C[SiH2]O)C(C)=O
product: CSC(=N)C(C)=O.C[SiH2]O
barrier: 441 ± 3 kJ/mol
reaction energy: 58 ± 3 kJ/mol